Computed barriers and reaction energies (electronic energies, gas phase; reactants and products apart; from a machine-learned potential, ±0.4 kcal/mol)

CCC(C)/C([O:3][CH2:2][CH3:1])=[CH:4]\O → CCC(C)C(=[O:3])[CH2:4]O.[CH2:1]=[CH2:2] (loss of ethylene): broken C1–H5, C2–O3; formed C4–H5; ΔE 3.9 kcal/mol, activation energy 48.1 kcal/mol

CCO/C(=C/[OH:1])[CH:2](C)[CH2:3]C → CCO/C(C=[O:1])=[CH:2]\C.C[CH3:3] (loss of ethane): broken O1–H4, C2–C3; formed C3–H4; ΔE 9.9 kcal/mol, activation energy 65.0 kcal/mol

CCO/[C:1](=C/[OH:2])C(C)CC → CCO[C@H:1](C=[O:2])[C@@H](C)CC (rearrangement): broken O2–H3; formed C1–H3; ΔE -6.7 kcal/mol, activation energy 65.1 kcal/mol

CCC(C)/C(=C\O)[O:3][CH2:2][CH3:1] → CCC(C)/C(=C\O)[OH:3].[CH2:1]=[CH2:2] (loss of ethylene): broken C1–H4, C2–O3; formed O3–H4; ΔE 20.1 kcal/mol, activation energy 70.2 kcal/mol

CCO/C(=C/[OH:1])[CH:2](CC)[CH3:3] → CCO/C(C=[O:1])=[CH:2]/CC.[CH4:3] (loss of methane): broken O1–H4, C2–C3; formed C3–H4; ΔE 11.4 kcal/mol, activation energy 70.9 kcal/mol

---

C=C(N)C(=[NH:3])[NH2:4].COS[C:1]#[N:2] → C=C(N)C([NH:3][C:1](SOC)=[NH:2])=[NH:4] (addition): broken N4–H5; formed C1–N3, N2–H5; ΔE -18.4 kcal/mol, activation energy 25.6 kcal/mol

---

CC(=O)/C(=[CH:1]\C)[CH:2](C)[C:3](=O)[OH:4] → CC(=O)/C([CH2:1]C)=[CH:2]\C.O=[C:3]=[O:4] (loss of carbon dioxide): broken C2–C3, O4–H5; formed C1–H5; ΔE -5.8 kcal/mol, activation energy 46.1 kcal/mol

CC(=O)/[C:2](C(C)C(=O)[OH:3])=[CH:1]\C → CC(=O)[C@@H:2]1[C@@H](C)C(=O)[O:3][C@H:1]1C (rearrangement): broken O3–H4; formed C1–O3, C2–H4; ΔE -11.8 kcal/mol, activation energy 73.9 kcal/mol